Computed barriers and reaction energies (electronic energies, gas phase; products apart; closed-shell steps only; from a machine-learned potential, ±0.7 kcal/mol)

C/C(O)=[N:1]/C(P)(C(N)=O)[SH:2] → C/C(O)=[NH+:1]/C(P)(C(N)=O)[S-:2] ([1,3] hydrogen shift): broken S2-H3; formed N1-H3; activation energy 19.9 kcal/mol, ΔE = -3.6 kcal/mol

C/C(=N/[C:2](P)(C(N)=O)[SH:3])[OH:1] → CC(/N=[C:2](/P)C(N)=O)=[O:1].[SH2:3] (loss of hydrogen sulfide): broken O1-H4, C2-S3; formed S3-H4; activation energy 31.1 kcal/mol, ΔE = 14.3 kcal/mol

C/C(O)=N/C(P)(S)C([NH2:1])=[O:2] → C/C(O)=N/C(P)(S)C(=[NH:1])[OH:2] ([1,3] hydrogen shift): broken N1-H3; formed O2-H3; activation energy 53.0 kcal/mol, ΔE = 15.9 kcal/mol

C/C(O)=N/[C:1](C(N)=O)([PH2:2])[SH:3] → C/C(O)=N/[C:1](C(N)=O)=[PH:2].[SH2:3] (loss of hydrogen sulfide): broken C1-S3, P2-H4; formed S3-H4; activation energy 55.1 kcal/mol, ΔE = 12.9 kcal/mol

* * *

CC[C@:1](C[C@H](C)CF)([CH3:2])[F:3] → CC[C:1](CC(C)CF)=[CH2:2].[FH:3] (loss of hydrogen fluoride): broken C1-F3, C2-H4; formed F3-H4; activation energy 56.6 kcal/mol, ΔE = 17.0 kcal/mol